Partners for N#C/C=C\CC#N: lowest computed barriers found (gas phase, no zero-point energy; relative to separate molecules; closed-shell steps only; from a machine-learned potential, ±0.8 kcal/mol)

formonitrile oxide: N#CC/C=C\c1ncno1, barrier 14.6 kcal/mol, ΔE -54.7 kcal/mol
1,3-butadiene: N#CC[C@H]1CC=CC[C@H]1C#N, barrier 19.8 kcal/mol, ΔE -46.4 kcal/mol
pyrrole: N#CC[C@H]1[C@@H](C#N)[C@@H]2C=C[C@H]1N2, barrier 22.0 kcal/mol, ΔE -6.8 kcal/mol
vinyl alcohol: N#C/C=C\CC(=N)CC=O, barrier 22.2 kcal/mol, ΔE -16.2 kcal/mol
hydrogen bromide: N#C/C=C\CC(=N)Br, barrier 30.0 kcal/mol, ΔE -6.8 kcal/mol
nitric acid: N#CC[C@H]1ON(O)O[C@H]1C#N, barrier 31.4 kcal/mol, ΔE -2.4 kcal/mol
furan: N#CC/C=C\C1=N[C@H]2C=C[C@@H]1O2, barrier 32.9 kcal/mol, ΔE 13.1 kcal/mol
formic acid: N#CCC(CC#N)OC=O, barrier 33.4 kcal/mol, ΔE -15.7 kcal/mol
boron trifluoride: N#CC/C=C\C(F)=N\B(F)F, barrier 36.4 kcal/mol, ΔE 13.6 kcal/mol
phosphine: N#CC/C=C\C(=N)P, barrier 53.0 kcal/mol, ΔE -5.9 kcal/mol
trimethylphosphine: CP(C)CC(C=C=N)CC#N, barrier 84.8 kcal/mol, ΔE 1.6 kcal/mol